Isomers by computed energy, kJ/mol (gas phase, electronic energies; best shapes found)

C=C[BH2-][NH2+]C(=O)OCS < SCO[C@@]12[NH2+][BH2-][C@@H]1CO2 < B[C@@H]1CO[C@@]1(N)OCS
0, 91 ± 3, 137 ± 3

CC1=COC=CC1 < C#CCC(C)C=O < C#CC/C(C)=C\O < C=C=CO/C=C/C < CC1C=C=COC1 < C[C@@H]1C=C=C[C@H]1O
0, 90 ± 1, 125 ± 1, 173 ± 1, 195 ± 1, 271 ± 8

O[C@@H]1CC=C[C@@H]1Cc1ccco1 < CC1CC(Cc2ccco2)=CO1 < C=CCC(C=O)Cc1ccco1 < C=CC[C@@H]1C=C2OC=C[C@H]2[C@@H]1O
0, 17 ± 2, 43 ± 2, 114 ± 2

CC(F)(C=O)OC(F)(F)F < O=CC(F)COC(F)(F)F < O/C=C(/F)COC(F)(F)F
0, 25 ± 3, 63 ± 3

O=CC(CS)C(F)(F)F < O/C=C(\CS)C(F)(F)F < O[C@@H]1SC[C@@H]1C(F)(F)F < FC(F)(F)C1COSC1
0, 16 ± 3, 18 ± 3, 38 ± 3

CC[C@@]1(C)C[C@H](C=O)C(=O)O1 < COC(=O)[C@@H]1C=C(C)C[C@H]1O < C=C1C[C@@H](O)[C@@H](C(=O)OC)C1 < C=C(C)CC(C=O)C(=O)OC < C=C(C)C/C(=C\O)C(=O)OC < C=C1C[C@@H](C=O)[C@](O)(OC)C1 < C=C(C)C/C(C=O)=C(\O)OC < C=C1CO[C@@H](OC)[C@H](C=O)C1
0, 50 ± 2, 61 ± 2, 94 ± 2, 98 ± 2, 127 ± 2, 154 ± 2, 170 ± 2

C[C@@H]1NC(=O)[C@H](C)O1 < C[C@@H]1NC(=O)[C@@H](C)O1 < CC1=C(O)NC(C)O1 < CC(=C=O)OC(C)N
0, 3 ± 2, 113 ± 2, 180 ± 2

O=C(CCCO)OO < OOC1(O)CCCO1 < O=CCCC(O)OO
0, 21 ± 1, 60 ± 1

OB(O)O/C=C\CBr < O/C=C(/CBr)B(O)O < O=CC(CBr)B(O)O < O=CC(Br)CB(O)O
0, 69 ± 2, 75 ± 2, 81 ± 2

O=CC(CCCl)C(F)(F)F < O/C=C(\CCCl)C(F)(F)F < O/C=C(/CCCl)C(F)(F)F
0, 19 ± 3, 29 ± 3